[1,5] hydrogen shift: 15 computed examples (gas phase, electronic energies; closed-shell steps only)

barrier in kcal/mol
- C=C/N=C/C=C\O → C=CN/C=C\C=O: 3.7 ± 0.5
- CC(=O)N/C=C\C=N → CC(=O)/N=C/C=C\N: 11.3 ± 0.6
- C=C/C(=C\N)C(C)CC → C/C=C(\C=N)C(C)CC: 29.9 ± 0.6
- C=CC/N=C\C=C\Br → C=C/C=N\C=C/CBr: 33.0 ± 0.6
- C=N/C(C)=C\C(C)F → C/N=C(C)\C=C(\C)F: 34.9 ± 0.6
- O=C(O)/N=C\C=C/F → OC(O)=NC=C=CF: 42.5 ± 0.6
- C#C/C=C\C=N/CC#N → C=C=CC=C=NCC#N: 54.0 ± 0.6
- C=N/N=C(/C)CCCl → C/N=N\C(C)=C/CCl: 56.4 ± 0.6
- BrC1NC2=C1N=C=NC2 → BrC1NC2=CN=CN=C21: 58.5 ± 0.6
- C/C=N/C(C)=C/Br → C=C/N=C(/C)CBr: 62.8 ± 0.5
- C=N/N=C(/C)CCCl → C/N=N/C(C)=C\CCl: 66.3 ± 2.1
- C=C(C)/C(N)=C/CC → C/C=C/C(N)=C(C)C: 69.3 ± 0.6
- CCc1nc[nH]c(=O)n1 → CCc1ncnc(=O)[nH]1: 75.0 ± 0.6
- N=C/C=C/CC(=O)O → N/C=C\C=C\C(=O)O: 79.1 ± 0.6
- N=C/C=C/CF → N/C=C\C=C\F: 79.2 ± 0.5